Computed reactions and their energies (gas phase, electronic energies; relative to separate molecules; products apart, ions in contact)

C1=CN([C:2]#[N:1])O1.POCC(=[CH2:3])[NH2:4] → POCC([CH2:3][C:2](N1C=CO1)=[NH:1])=[NH:4] (addition): broken N4–H5; formed N1–H5, C2–C3; reaction energy -24.4 ± 0.8 kcal/mol

C=C(N)CO[PH2:3].N#CN1O[CH:2]=[CH:1]1 → C=C(N)CO[PH:3][CH:1]1N(C#N)O[CH2:2]1 (addition): broken P3–H4; formed C1–P3, C2–H4; reaction energy -30.6 ± 0.8 kcal/mol

* * *

CC(C)(C)N[SH:3].NC1=[N:1][S:2]1 → CC(C)(C)[NH+]=[S:3].NC(=[NH:1])[S-:2] (exchange): broken N1–S2, S3–H4; formed N1–H4; reaction energy -6.7 ± 2.1 kcal/mol

* * *

[CH2:1]1[CH2:2][SH+:3]1 → [CH:1]([CH3:2])=[SH+:3] (rearrangement): broken C1–H4, C2–S3; formed C2–H4; reaction energy -0.9 ± 0.2 kcal/mol

* * *

C=C(C(C)=[NH:2])[SH:1] → C=C(C(C)=[NH2+:2])[S-:1] ([1,4] hydrogen shift): broken S1–H3; formed N2–H3; reaction energy 9.9 ± 0.4 kcal/mol

CC(C(S)=[CH2:1])=[NH:2] → CC1=C(S)[CH2:1][NH:2]1 (ring closure (ring of 4)): formed C1–N2; reaction energy 19.1 ± 0.4 kcal/mol

N=C(C(S)=[CH2:1])[CH3:2] → [NH-]C(C(=[SH+])[CH3:1])=[CH2:2] ([1,4] hydrogen shift): broken C2–H3; formed C1–H3; reaction energy 51.5 ± 2.0 kcal/mol

* * *

CC[B:1](P(C)/[CH:3]=[C:4](\C)N)[CH3:2] → CC[B:1]1P(C)[CH:3]1[C:4](C)(N)[CH3:2] (rearrangement): broken B1–C2; formed B1–C3, C2–C4; reaction energy 17.2 ± 0.7 kcal/mol

CCB(C)P(C)/[CH:1]=C(\C)[NH2:2] → CCB(C)P(C)[CH2:1]C(C)=[NH:2] ([1,3] hydrogen shift): broken N2–H3; formed C1–H3; reaction energy -1.3 ± 0.7 kcal/mol

CCB(C)[P:1](/C=C(/N)[CH3:3])[CH3:2] → CCB(C)/[P:1]=C/C(N)=[CH2:3].[CH4:2] (loss of methane): broken P1–C2, C3–H4; formed C2–H4; reaction energy 25.7 ± 0.7 kcal/mol

* * *

C/[C:1](F)=C(\N)[O:2][CH2:3][NH2:4] → C[CH:1](F)C(N)=[O:2].[CH2:3]=[NH:4] (fragmentation): broken O2–C3, N4–H5; formed C1–H5; reaction energy -11.8 ± 0.6 kcal/mol

C/[C:1](F)=C(\N)[O:2][CH2:3]N → C[C:1](F)(C(N)=[O:2])[CH2:3]N ([1,3] shift of a group): broken O2–C3; formed C1–C3; reaction energy -37.9 ± 0.6 kcal/mol

C/C(F)=C(\N)[O:1][CH2:2][NH2:3] → C/C(F)=C(\N)[OH:1].[CH2:2]=[NH:3] (fragmentation): broken O1–C2, N3–H4; formed O1–H4; reaction energy 15.9 ± 0.6 kcal/mol

C/C(F)=[C:1](\N)[O:2][CH2:3]N → C/C(F)=[CH:1]\N.N[CH:3]=[O:2] (fragmentation): broken C1–O2, C3–H4; formed C1–H4; reaction energy -7.1 ± 0.6 kcal/mol